Calculated reaction path (gas phase, electronic energies; from a machine-learned potential, ±0.4 kcal/mol)

O=C(CF)O[O-] → [O-]C1(CF)OO1 (ring closure (ring of 3))

Reactant (Å):
C -0.5 0.4 0.2
C 0.9 -0.1 -0.0
O 1.9 0.5 0.3
O 0.9 -1.3 -0.6
O -0.4 -1.8 -0.9
F -0.5 1.6 0.8
H -1.1 -0.3 0.9
H -1.1 0.5 -0.7

Transition state (Å), 10.7 kcal/mol above it:
C -0.6 0.4 0.2
C 0.8 -0.2 0.0
O 1.7 -0.1 0.8
O 0.9 -0.8 -1.2
O 0.0 -1.8 -0.5
F -0.4 1.8 0.3
H -1.1 0.1 1.1
H -1.2 0.2 -0.7

Product (Å), at 9.4 kcal/mol:
C -0.6 0.4 0.2
C 0.7 -0.4 0.1
O 1.6 -0.2 0.9
O 0.9 -0.8 -1.3
O 0.2 -1.7 -0.4
F -0.4 1.8 0.3
H -1.1 0.1 1.1
H -1.3 0.2 -0.7

Bond lengths, start to saddle to product (Å; atoms in order): C2–O5 2.30, 1.82, 1.49